[R]C=CCCl with vinyl alcohol (addition): calculated barriers for 17 substituents R (gas phase, no zero-point energy; relative to separate molecules; lowest routes found; machine-learned potential)

R = ethyl: C=CO.CC/C=C/CCl → CCCC(CCl)CC=O

barrier, reaction energy (kJ/mol)
- silyl  106 ± 2  -135 ± 2
- dimethylphosphino  110 ± 3  -135 ± 3
- cyano  104 ± 3  -144 ± 3
- isopropyl  123 ± 3  -131 ± 3
- 4-pyridyl  117 ± 4  -133 ± 4
- tert-butyl  124 ± 3  -129 ± 3
- 4-chlorophenyl  121 ± 4  -127 ± 4
- ethyl  124 ± 3  -135 ± 3
- H  115 ± 2  -149 ± 2
- fluoromethyl  117 ± 3  -140 ± 3
- methoxy  152 ± 3  -117 ± 3
- hydroxy  150 ± 2  -125 ± 2
- cyanomethyl  126 ± 3  -138 ± 3
- dihydroxyboryl  110 ± 3  -128 ± 3
- hydroxymethyl  123 ± 3  -135 ± 3
- methylsulfonyl  97 ± 3  -153 ± 3
- ethynyl  114 ± 3  -132 ± 3